Calculated relative energies of isomers, kcal/mol (electronic energies, gas phase; best shapes found)

C=C1CCOC1=C < C=C=C1CCOC1 < C#CC(=C)CCO < C#C[C@@]1(C)C[C@H]1O < CC1=C=COCC1
0.0, 19.4 ± 0.3, 25.7 ± 0.3, 33.1 ± 0.3, 38.2 ± 0.3

C=C(C)C(=C)C(=O)F < C=CCC(=C)C(=O)F < C=C(C(=O)F)C1CC1 < O=C=C(CF)C1CC1 < FC1=C(C2CC2)CO1 < OC1(F)CC1=C1CC1
0.0, 2.6 ± 0.6, 8.2 ± 0.6, 28.8 ± 0.6, 49.8 ± 0.6, 64.0 ± 0.6

CC[C@@H]1CC(=S)[C@@H](C)CO1 < CCC(=S)C(C)CCC=O ≈ CCC1=C(C)COC(C)S1 < CCC1=C(C)COCCS1 < C=COCC(C)C(=S)CC < C=COCC(C)/C(S)=C/C < C=COC/C(C)=C(/S)CC
0.0, 3.3 ± 0.7, 3.3 ± 0.7, 9.6 ± 0.7, 21.1 ± 0.7, 23.3 ± 0.7, 24.5 ± 0.7

CC1=CSCCN=C1 < C/C(C=S)=C/N1CC1 < CC1=CSC1N1CC1
0.0, 29.3 ± 0.6, 36.0 ± 0.6

CCC1CSCPO1 < CCC(=O)CSCP < CC/C(O)=C\SCP
0.0, 15.8 ± 0.6, 26.8 ± 0.6

C#CC1=CNC(SC)=CN1C < C#CC1=CN=C(SC)[CH-][NH+]1C < C#C[C-]1CNC(SC)=C[N+]1=C < C#C/C(=C\[NH-])N(C)C=C=[S+]C < CS[C@@]12N[C@@H]3C4=C3N(C)[C@@H]1[C@H]42
0.0, 20.7 ± 0.8, 24.6 ± 0.8, 54.9 ± 0.8, 55.4 ± 0.8

CC1=C(S)C(F)CC1 < C[C@@H]1CC[C@@H](F)C1=S < C/C=C/CC(F)C=S
0.0, 4.5 ± 0.6, 24.4 ± 0.6

C/C(Cl)=C(\C)C(C)F < CC(C)=C(F)C(C)Cl < CC(C)=C(Cl)C(C)F
0.0, 1.0 ± 0.6, 1.8 ± 0.6

CC1(C)N=C(F)CS1 < CC(C)(C#N)SCF < CC1CSC/C1=N\F < CC1(C)SC/C1=N\F
0.0, 9.8 ± 0.6, 43.0 ± 0.6, 56.9 ± 0.6

SC1=CSSNC1 < S/C=C1\CNSS1 < S=CC1CNSS1 < S=C1CNSC1S < S=CC(=S)CNS < [S-]C(/C=[NH+]\S)=C/S
0.0, 3.1 ± 0.5, 3.8 ± 0.5, 11.9 ± 0.5, 22.4 ± 0.5, 39.2 ± 0.5